Easiest reactions found, calculated (gas phase, electronic energies; products apart, ions in contact; ±0.8 kcal/mol)

reaction, reaction energy, barrier (kcal/mol)
CCC(Br)CC>>Br.C/C=C/CC  +22  52
CCC(Br)CC>>CCC(C)CBr  +2  69
CC(=O)CCC(Br)NC(C)=O>>CC(=O)CC/C=[NH+]/C(C)=O.[Br-]  +17  27
CC(=O)CCC(Br)NC(C)=O>>CC(=O)CCC(Br)/N=C(\C)O  +11  54
CC(=O)CCC(Br)NC(C)=O>>CC(=N)O.CC(=O)C/C=C\Br  +34  67
CC(=O)CCC(Br)NC(C)=O>>C=C(O)NC(Br)CCC(C)=O  +22  73
CC(=O)CCC(Br)NC(C)=O>>C=C=O.CC(=O)CCC(N)Br  +37  79
CC(=O)CCC(Br)NC(C)=O>>C.CC(=O)CCC(Br)N=C=O  +19  87